Easiest reactions found, calculated (gas phase, electronic energies; relative to separate molecules; ±0.8 kcal/mol)

Reactions of F/C=C1/OC1=S.FC#CCOP
- F/C=C1/OC1SC(F)=C=COP: ΔE = -37 kcal/mol   Ea = 25 kcal/mol
- F/C=C1/OC1(S)C(F)=C=COP: ΔE = -37 kcal/mol   Ea = 26 kcal/mol
- FCC1(C(F)=C=COP)OC1=S: ΔE = -56 kcal/mol   Ea = 28 kcal/mol